Computed reactions and barriers (gas phase, no zero-point energy; products apart)

reactant: CC(C)C[C:1](c1cccs1)([OH:2])[OH:3]
product: CC(C)C[C:1](c1cccs1)=[O:2].[OH2:3]
bonds: broken C1-O3, O2-H4; formed O3-H4
barrier: 44.1 ± 0.8 kcal/mol
reaction energy: 2.8 ± 0.8 kcal/mol

reactant: CC(C)[CH2:3][C:1](O)(c1cccs1)[OH:2]
product: CC(C)/[CH:3]=[C:1](\O)c1cccs1.[OH2:2]
bonds: broken C1-O2, C3-H4; formed O2-H4
barrier: 65.9 ± 0.9 kcal/mol
reaction energy: 15.2 ± 0.8 kcal/mol

reactant: CC(C)C[C:1](O)([OH:2])[c:3]1cccs1
product: CC(C)C[C:1](O)=[O:2].c1cs[cH:3]c1
bonds: broken C1-C3, O2-H4; formed C3-H4
barrier: 72.3 ± 0.8 kcal/mol
reaction energy: -2.4 ± 0.8 kcal/mol

reactant: CC(C)[CH2:3][C:1](O)(c1cccs1)[OH:2]
product: CC(C)[CH3:3].O[C:1](c1cccs1)=[O:2]
bonds: broken C1-C3, O2-H4; formed C3-H4
barrier: 78.8 ± 0.8 kcal/mol
reaction energy: -4.3 ± 0.8 kcal/mol

reactant: C[CH:2]([CH2:1]C(O)(O)c1cccs1)[CH3:3]
product: C[CH:2]=[CH2:3].OC(O)(c1cccs1)[CH3:1]
bonds: broken C1-C2, C3-H4; formed C1-H4
barrier: 95.0 ± 2.2 kcal/mol
reaction energy: 23.2 ± 0.8 kcal/mol